Computed reactions, easiest found (gas phase, no zero-point energy; products apart, ions in contact)

N#CCC1=NCC1
- C=NC(=C)CC#N: ΔE -2 ± 1 kcal/mol; activation energy 36 ± 1 kcal/mol  (ring opening)
- C=C.N#CCC#N: ΔE +6 ± 1 kcal/mol; activation energy 54 ± 2 kcal/mol  (retro-[2+2] cycloaddition)
- N#C/C=C1\CCN1: ΔE -3 ± 1 kcal/mol; activation energy 66 ± 1 kcal/mol  ([1,3] hydrogen shift)


C#CCC(N)C(=O)[O-]
- NC1C[C-]=COC1=O: ΔE +26 ± 1 kcal/mol; activation energy 27 ± 1 kcal/mol  (ring closure (ring of 6))
- C=C=C.N=CC(=O)[O-]: ΔE +11 ± 1 kcal/mol; activation energy 43 ± 1 kcal/mol
- C#CC/C(N)=C(/[O-])O: ΔE +28 ± 1 kcal/mol; activation energy 59 ± 1 kcal/mol  ([1,3] hydrogen shift)
- C#CCC=N.O=[C-]O: ΔE +54 ± 1 kcal/mol; activation energy 62 ± 1 kcal/mol


NNCSC(=O)C(=O)O
- O=C(O)C(=O)NNCS: ΔE -7 ± 1 kcal/mol; activation energy 34 ± 1 kcal/mol
- O=C(O)C1(O)NNCS1: ΔE -5 ± 1 kcal/mol; activation energy 36 ± 1 kcal/mol
- N.N=CSC(=O)C(=O)O: ΔE -8 ± 1 kcal/mol; activation energy 59 ± 1 kcal/mol  (loss of ammonia)


CC#CN(OC)C(O)SNC
- C=O.CC=C=NC(O)SNC: ΔE -32 ± 1 kcal/mol; activation energy 28 ± 1 kcal/mol  (loss of formaldehyde)
- CC=C=NOC.CNSC=O: ΔE -5 ± 1 kcal/mol; activation energy 36 ± 1 kcal/mol
- CNSC(O)N=C=C(C)OC: ΔE -40 ± 1 kcal/mol; activation energy 40 ± 2 kcal/mol  ([1,3] shift of a group)